Easiest reactions found, calculated (gas phase, electronic energies; relative to separate molecules; products apart, ions in contact; closed-shell steps only; machine-learned potential)

CNSB(C)O.FC(S)C(=S)Cl

| product | reaction energy (eV) | barrier (eV) | kind |
|---|---|---|---|
| CNSB(C)O[C@](S)(Cl)[C@H](F)S | 0.03 ± 0.04 | 2.09 ± 0.04 | addition |

Cc1nccn1O.SC1=CCSS1

| product | reaction energy (eV) | barrier (eV) | kind |
|---|---|---|---|
| CC1=NC[C@H]([C@@H]2CSSC2=S)N1O | -0.85 ± 0.04 | 1.06 ± 0.04 | addition |
| Cc1[nH]cc[n+]1O.S=C/C=C(\[S-])S | 0.20 ± 0.04 | 2.03 ± 0.10 |  |

CN([SiH3])CC(C)(C)F

| product | reaction energy (eV) | barrier (eV) | kind |
|---|---|---|---|
| CN1CC1(C)C.F[SiH3] | 0.26 ± 0.02 | 2.20 ± 0.03 |  |
| C=C(C)CN(C)[SiH3].F | 0.75 ± 0.02 | 2.48 ± 0.02 | loss of hydrogen fluoride |
| C/N=C/C(C)(C)F.[SiH4] | 1.49 ± 0.02 | 3.59 ± 0.03 |  |
| C.CC(C)(F)/C=N/[SiH3] | 0.43 ± 0.02 | 3.89 ± 0.09 | loss of methane |
| C=N[SiH3].CC(C)(C)F | 0.70 ± 0.02 | 3.97 ± 0.09 |  |
| C[SiH2]NCC(C)(C)F | -0.84 ± 0.02 | 4.99 ± 0.09 |  |

C/C(N)=C/SC=N

| product | reaction energy (eV) | barrier (eV) | kind |
|---|---|---|---|
| C#N.C/C([NH3+])=C/[S-] | 1.47 ± 0.02 | 1.68 ± 0.02 | loss of hydrogen cyanide |
| CC(=N)[C@H]1S[C@H]1N | 0.12 ± 0.02 | 1.82 ± 0.02 |  |
| C/C(=C/S)NC=N | 0.08 ± 0.02 | 1.87 ± 0.02 |  |
| C#N.CC(N)C=S | 0.91 ± 0.02 | 1.94 ± 0.02 | loss of hydrogen cyanide |
| C=N.CC(=N)C=S | 1.39 ± 0.02 | 2.73 ± 0.02 |  |

CO/C(F)=C(\CC1CC1)OC

| product | reaction energy (eV) | barrier (eV) | kind |
|---|---|---|---|
| [CH2-]/[O+]=C(/CC1CC1)C(F)OC | 1.74 ± 0.03 | 2.51 ± 0.03 | [1,4] hydrogen shift |
| C=CCC/C(OC)=C(/F)OC | -0.25 ± 0.03 | 3.05 ± 0.09 |  |
| CC/C=C\C(OC)=C(\F)OC | -0.37 ± 0.03 | 3.51 ± 0.09 |  |

CC1C2=NSCN1C(=N)OC2

| product | reaction energy (eV) | barrier (eV) | kind |
|---|---|---|---|
| C=NC(=N)OC/C(=C\C)N=S | 1.11 ± 0.09 | 1.85 ± 0.09 |  |
| C=NC(C)C(=C)N=S.N=C=O | 1.10 ± 0.09 | 2.22 ± 0.09 | loss of isocyanic acid |
| CC1C(CO)=NSCN1C#N | -0.30 ± 0.03 | 2.60 ± 0.04 |  |

C=N[C@]1(C)C=C[C@H]1O

| product | reaction energy (eV) | barrier (eV) | kind |
|---|---|---|---|
| C=N/C(C)=C/C=C/O | -0.63 ± 0.02 | 1.07 ± 0.02 | ring opening |
| C#N.CC1=CCC1O | 0.05 ± 0.02 | 2.05 ± 0.02 | loss of hydrogen cyanide |
| CC1=NCC=CC1O | -1.41 ± 0.02 | 2.86 ± 0.03 | [1,3] shift of a group |
| C[C@@]12NC[C@@H]1C=C2O | 0.09 ± 0.02 | 2.91 ± 0.02 |  |
| C=NC(C)/C=C\C=O | -0.71 ± 0.02 | 3.25 ± 0.02 |  |
| C=N[C@]1(C)C[C@H]2O[C@H]21 | 0.52 ± 0.02 | 3.27 ± 0.02 |  |
| C=CC(C)(C=O)N=C | -0.59 ± 0.03 | 3.35 ± 0.02 |  |

CC[C@]1([SiH3])N(N)[C@H](C)N1O

| product | reaction energy (eV) | barrier (eV) | kind |
|---|---|---|---|
| CCC1=NC(C)N1N.O[SiH3] | -2.20 ± 0.03 | 1.45 ± 0.03 |  |
| C/C=N\N.CC/C([SiH3])=N/O | -0.24 ± 0.03 | 1.90 ± 0.03 | retro-[2+2] cycloaddition |

CC1(C)OCC(=O)O1

| product | reaction energy (eV) | barrier (eV) | kind |
|---|---|---|---|
| CC(C)=O.O=C1CO1 | 1.99 ± 0.01 | 2.34 ± 0.01 | loss of acetone |
| C=C(C)OCC(=O)O | 0.64 ± 0.01 | 2.48 ± 0.01 |  |
| C=C(C)OC(=O)CO | 0.76 ± 0.01 | 3.07 ± 0.01 |  |
| CC1(C)OC=C(O)O1 | 1.32 ± 0.02 | 3.66 ± 0.02 | [1,3] hydrogen shift |

CON[C@]1(Cl)NC[C@H]1Br

| product | reaction energy (eV) | barrier (eV) | kind |
|---|---|---|---|
| CONC1=[NH+]CC1Br.[Cl-] | 0.01 ± 0.03 | 0.69 ± 0.03 | dissociation |
| CO/N=C1\NCC1Br.Cl | 0.22 ± 0.03 | 0.90 ± 0.03 | loss of hydrogen chloride |

C/N=C1\OC1Cl

| product | reaction energy (eV) | barrier (eV) | kind |
|---|---|---|---|
| CN1C(=O)C1Cl | -0.37 ± 0.02 | 1.12 ± 0.09 | [1,3] shift of a group |

C=CC(C)=C=C=S

| product | reaction energy (eV) | barrier (eV) | kind |
|---|---|---|---|
| CC1=CCC1=C=S | 0.10 ± 0.02 | 1.57 ± 0.02 | ring closure (ring of 4) |
| CC1=CCSC#C1 | 1.07 ± 0.02 | 1.60 ± 0.02 | ring closure (ring of 6) |
| C=CC(=C)C#CS | 0.30 ± 0.02 | 2.55 ± 0.02 | [1,5] hydrogen shift |
| C=C=C(C)C#CS | 0.89 ± 0.02 | 2.99 ± 0.02 | [1,5] hydrogen shift |
| C/C=C1\CC1=C=S | 0.80 ± 0.02 | 3.04 ± 0.09 |  |
| C#C.CC#CC=S | 2.01 ± 0.02 | 3.39 ± 0.02 | loss of acetylene |